Calculated reaction energies (electronic energies, gas phase; products apart; closed-shell steps only; from a machine-learned potential)

O=C1BC=NC1

| product | reaction energy (kcal/mol) |
|---|---|
| [O+]#C[BH-]1C=NC1 | 1.7 ± 0.5 |
| O=C1[BH2-]C=[N+]=C1 | 21.4 ± 0.4 |
| B1O[C@@H]2C=N[C@H]12 | -1.0 ± 0.5 |
| OC1=CN=CB1 | 9.7 ± 0.4 |

* * *

CN1OC1(N)F

| product | reaction energy (kcal/mol) |
|---|---|
| CN([O-])C(=[NH2+])F | -0.3 ± 0.4 |
| C=N.NC(=O)F | -44.9 ± 0.4 |
| C=NC(N)(O)F | -43.8 ± 0.4 |
| CN1OC1=N.F | 19.1 ± 0.4 |

* * *

CCC(=O)[C@@H]1O[C@H]1O

| product | reaction energy (kcal/mol) |
|---|---|
| CCC(=O)C(O)C=O | -17.9 ± 0.3 |
| CCC(=O)COC=O | -26.2 ± 0.3 |
| CCC(=O)CC(=O)O | -41.5 ± 0.3 |
| CC/C(O)=C1\OC1O | 23.0 ± 0.3 |
| C/C=C(\O)[C@@H]1O[C@H]1O | 7.8 ± 0.3 |

* * *

C#CSCC1(Br)OCCO1

| product | reaction energy (kcal/mol) |
|---|---|
| Br.C#CSC=C1OCCO1 | 22.4 ± 0.7 |
| C=C1OCCO1.S=C=CBr | 15.4 ± 0.7 |
| C#CSCC(=O)OCCBr | -12.8 ± 0.7 |
| Br[C@@]12CS[C]C[C@@H](CO1)O2 | 9.8 ± 0.7 |
| C=[C-]/[S+]=C\C1(Br)OCCO1 | 34.2 ± 0.7 |
| C#CS/C=C(/Br)OCCO | 21.1 ± 0.7 |
| O=C(CBr)OCCC=C=S | -27.8 ± 0.7 |

* * *

COCNC(C)OC

| product | reaction energy (kcal/mol) |
|---|---|
| C=NC(C)OC.CO | 16.9 ± 0.6 |
| CC=O.CNCOC | 9.2 ± 0.6 |

* * *

COC(C)(CCF)OC#N

| product | reaction energy (kcal/mol) |
|---|---|
| C=C(CCF)OC.N=C=O | -3.9 ± 0.7 |
| CO/C(C)=C/CF.N=C=O | -3.9 ± 0.7 |
| CC(=O)CCF.CN=C=O | -17.1 ± 0.7 |
| C=CC(C)(OC)OC#N.F | 14.0 ± 0.7 |
| C=C(CCF)OC#N.CO | 25.6 ± 0.7 |